Computed reactions, easiest found (gas phase, electronic energies; products apart; closed-shell steps only; from a machine-learned potential)

**N[C@@H]1CC=C[C@@H](Cl)[C@@H]1Cl**
  Cl.N[C@@H]1C=CC=C[C@@H]1Cl   barrier 2.20 ± 0.03 eV, ΔE +0.78 ± 0.03 eV  (loss of hydrogen chloride)
  Cl.NC1CC=CC=C1Cl   barrier 2.64 ± 0.03 eV, ΔE +0.74 ± 0.03 eV  (loss of hydrogen chloride)
  N[C@@]12CC[C@@H]1[C@@H](Cl)[C@@H]2Cl   barrier 3.66 ± 0.09 eV, ΔE +1.20 ± 0.03 eV

**C=C=N[C@@](N)(Cl)[C@H](Cl)C=C**
  C=C=NC(=N)C(Cl)C=C.Cl   barrier 0.94 ± 0.03 eV, ΔE +0.49 ± 0.03 eV  (loss of hydrogen chloride)
  C=CC(Cl)C(=N)Cl.CC#N   barrier 1.21 ± 0.03 eV, ΔE -0.55 ± 0.03 eV
  C=C/C(Cl)=C(\N)Cl.CC#N   barrier 1.74 ± 0.03 eV, ΔE -0.48 ± 0.03 eV
  C/C=C\Cl.C=C=NC(=N)Cl   barrier 2.56 ± 0.03 eV, ΔE +0.71 ± 0.03 eV

**CC(C)C(=O)C(C)CNN**
  CC1CN(N)C1=O.CCC   barrier 3.78 ± 0.03 eV, ΔE +0.40 ± 0.03 eV
  C=NN.CCC(=O)C(C)C   barrier 4.14 ± 0.03 eV, ΔE +0.60 ± 0.03 eV

**COCC1OC1=S**
  COCC=O.[C-]#[S+]   barrier 1.80 ± 0.02 eV, ΔE +1.03 ± 0.02 eV  (retro-[2+1] cycloaddition)
  COCC(=O)C=S   barrier 2.08 ± 0.02 eV, ΔE -0.66 ± 0.02 eV
  COCC(O)=C=S   barrier 2.83 ± 0.02 eV, ΔE -0.08 ± 0.02 eV
  S[C@@]12COC[C@@H]1O2   barrier 2.93 ± 0.02 eV, ΔE -0.61 ± 0.02 eV